[1,3] shift of a group, calculated (gas phase, electronic energies; closed-shell steps only; ±0.02 eV)

reaction energy in eV
COC1=CCC=C(C)C1C → CC1=CC[C@@H](C)C(=O)[C@@H]1C: -0.87
CCC(=C=O)C(C)Cl → C/C=C(/CC)C(=O)Cl: -0.44
C=NC(S)CO → OC/C=N\CS: +0.18
NC(=O)N1CC1F → NC1=NCC(F)O1: -0.68
C[Si]1(O)CC1=S → C=C1S[Si]1(C)O: -1.48
C=C=C1CC1(C)S → CC1(S)CC#CC1: +1.29
COC1=C=NCC(C)O1 → CC1=NCC(C)OC1=O: -3.35
N=C1NC(=O)C(=C=S)N1O → N=C1N=C(C(O)=S)C(=O)N1: -2.28